[R]C1=CC(=O)OC1=O with formonitrile oxide ([3+2] cycloaddition): computed barriers against R (gas phase, electronic energies; relative to separate molecules; lowest routes found; ±0.9 kcal/mol)

R = 4-methylphenyl: C#[N+][O-].Cc1ccc(C2=CC(=O)OC2=O)cc1 → Cc1ccc([C@@]23C=NO[C@@H]2C(=O)OC3=O)cc1

R,barrier / kcal/mol,reaction energy / kcal/mol
dihydroxyboryl,9.1,-35.5
H,10.1,-38.4
oxiranyl,12.2,-36.1
chloromethyl,12.3,-37.2
phenyl,12.7,-33.5
2-oxopropyl,12.7,-39.5
allyl,12.7,-36.4
4-methylphenyl,13.7,-33.1
propargyl,14.0,-36.6
hydroxy,18.7,-29.2